Isomers, calculated energies in kcal/mol (gas phase, electronic energies; best shapes found; from a machine-learned potential, ±0.6 kcal/mol)

| isomer | energy |
|---|---|
| C=C(F)C(=O)C(C)=O | 0.0 |
| C=C(O)C(=O)C(=C)F | 2.7 |
| CC(=O)C1=C(F)CO1 | 27.2 |